Calculated reaction path (electronic energies, gas phase; from a machine-learned potential, ±0.5 kcal/mol)

CC(C)(C)C1OCOO1 → CC(C)(C)C=O.O=CO (loss of formic acid)

21
reactant, positions in Å
C -0.54 2.59 0.54
O -0.78 1.73 1.62
O -1.55 0.71 0.92
C -0.78 0.51 -0.28
O -0.11 1.74 -0.50
C 0.18 -0.66 -0.21
C 0.93 -0.72 -1.55
C -0.64 -1.93 -0.03
C 1.17 -0.51 0.94
H 0.27 3.26 0.82
H -1.45 3.12 0.26
H -1.54 0.34 -1.05
H 0.23 -0.78 -2.38
H 1.55 0.17 -1.69
H 1.57 -1.59 -1.57
H -1.22 -1.89 0.89
H -1.33 -2.07 -0.86
H 0.01 -2.80 0.01
H 0.65 -0.48 1.90
H 1.86 -1.35 0.94
H 1.75 0.41 0.84

21
transition state, 43.5 kcal/mol above the reactant
C -0.38 2.70 0.46
O -0.28 2.16 1.66
O -1.61 0.66 0.83
C -0.95 0.33 -0.17
O 0.02 1.98 -0.60
C 0.10 -0.75 -0.17
C 0.90 -0.71 -1.47
C -0.69 -2.06 -0.09
C 1.02 -0.63 1.04
H 0.44 3.47 0.53
H -1.32 3.25 0.28
H -1.41 0.55 -1.15
H 0.23 -0.76 -2.34
H 1.49 0.19 -1.54
H 1.57 -1.57 -1.52
H -1.27 -2.11 0.83
H -1.38 -2.17 -0.93
H 0.00 -2.91 -0.11
H 0.44 -0.58 1.96
H 1.68 -1.49 1.08
H 1.63 0.27 0.97

21
product, -67.9 kcal/mol relative to the reactant
C 0.66 3.00 0.82
O 1.21 3.80 1.75
O -1.54 0.87 0.73
C -1.36 0.16 -0.23
O 1.29 2.42 -0.01
C -0.33 -0.94 -0.32
C 0.52 -0.67 -1.56
C -1.10 -2.25 -0.49
C 0.53 -0.99 0.93
H 2.16 3.79 1.60
H -0.42 2.95 0.95
H -1.98 0.27 -1.14
H -0.10 -0.59 -2.45
H 1.09 0.25 -1.45
H 1.22 -1.50 -1.71
H -1.73 -2.46 0.37
H -1.74 -2.22 -1.38
H -0.40 -3.08 -0.61
H -0.07 -1.15 1.82
H 1.26 -1.79 0.85
H 1.07 -0.05 1.06

Bond lengths, start to saddle to product (Å; atoms in order): C1–H10 1.09, 1.13, 1.86; O2–O3 1.46, 2.16, 4.14; C4–O5 1.42, 1.96, 3.49; O2–H10 2.02, 1.87, 0.97


C=C/C(C)=N\OC(C)Cl → C=CC(C)N=O.C=CCl

19
reactant, positions in Å
C -0.77 1.95 1.44
C -1.59 1.07 0.85
C -1.29 -0.22 0.23
C -2.47 -1.04 -0.20
N -0.15 -0.76 -0.01
O 0.93 0.02 0.42
C 2.11 -0.63 -0.02
C 2.39 -0.36 -1.48
Cl 3.41 0.02 1.00
H 0.30 1.79 1.53
H -1.18 2.86 1.85
H -2.65 1.31 0.83
H -3.08 -0.47 -0.90
H -2.13 -1.96 -0.68
H -3.09 -1.30 0.66
H 2.03 -1.69 0.20
H 3.30 -0.87 -1.79
H 1.55 -0.73 -2.07
H 2.50 0.71 -1.64

19
transition state, 68.3 kcal/mol above the reactant
C -0.30 1.74 1.30
C -1.11 0.96 0.58
C -0.89 -0.43 0.11
C -2.01 -1.01 -0.72
N -0.19 -1.38 0.81
O 0.79 -0.91 1.46
C 2.29 -0.43 -0.02
C 1.52 -0.09 -1.11
Cl 3.11 0.76 0.91
H 0.68 1.44 1.60
H -0.65 2.72 1.60
H -2.08 1.35 0.29
H -2.17 -0.42 -1.62
H -1.78 -2.03 -0.99
H -2.94 -1.00 -0.15
H 2.64 -1.43 0.17
H 1.45 -0.84 -1.90
H 0.24 -0.26 -0.68
H 1.51 0.95 -1.43

19
product, 35.7 kcal/mol relative to the reactant
C -0.88 2.15 1.00
C -1.52 0.99 1.13
C -1.05 -0.28 0.48
C -2.14 -0.93 -0.36
N -0.74 -1.26 1.57
O 0.31 -1.83 1.41
C 2.67 -0.49 -0.59
C 3.04 -0.32 -1.86
Cl 2.77 0.79 0.57
H 0.04 2.22 0.42
H -1.25 3.05 1.46
H -2.43 0.92 1.72
H -2.44 -0.26 -1.16
H -1.78 -1.86 -0.80
H -3.01 -1.16 0.25
H 2.27 -1.40 -0.18
H 2.96 -1.15 -2.54
H -0.14 -0.11 -0.10
H 3.43 0.62 -2.22

Bond lengths, start to saddle to product (Å; atoms in order): O6–C7 1.42, 2.17, 3.38; C8–H18 1.09, 1.36, 3.65; C3–H18 3.69, 1.39, 1.09